Easiest computed reactions found for CP(C)C1CN1, by partner (electronic energies, gas phase; reactants and products apart; closed-shell steps only; from a machine-learned potential)

water: CP(C)C(O)CN, barrier 59.1 ± 0.5 kcal/mol, ΔE -24.2 ± 0.5 kcal/mol
1,3-butadiene: C/C=C\C[C@H]1N[C@@H]1P(C)C, barrier 56.4 ± 0.7 kcal/mol, ΔE -24.5 ± 0.7 kcal/mol
isoprene: C/C=C(/C)CC1(P(C)C)CN1, barrier 51.2 ± 2.1 kcal/mol, ΔE -22.9 ± 0.8 kcal/mol
performic acid: CP(C)(=O)C1CN1.O=CO, barrier 1.8 ± 0.7 kcal/mol, ΔE -98.3 ± 0.7 kcal/mol
ethanol: CCN1CC1P(C)C.O, barrier 77.4 ± 0.7 kcal/mol, ΔE -8.6 ± 0.6 kcal/mol
hydroxyborane: BOP(C)C1CN1.C, barrier 78.4 ± 0.6 kcal/mol, ΔE -8.7 ± 0.6 kcal/mol
ozone: CP1(C)(C2CN2)OOO1, barrier 0.9 ± 0.6 kcal/mol, ΔE -62.9 ± 0.7 kcal/mol
N,N-dimethylvinylamine: CN(C)[C@H]1CC[C@H](P(C)C)N1, barrier 63.6 ± 2.2 kcal/mol, ΔE -43.6 ± 0.8 kcal/mol
vinyl alcohol: C[C@H](O)N1C[C@H]1P(C)C, barrier 54.4 ± 0.6 kcal/mol, ΔE -24.4 ± 0.6 kcal/mol
methyl vinyl ether: COCCC1(P(C)C)CN1, barrier 94.9 ± 0.9 kcal/mol, ΔE -21.5 ± 0.7 kcal/mol
nitrone: C=NC.CP(C)(=O)C1CN1, barrier 34.4 ± 0.7 kcal/mol, ΔE -67.4 ± 0.7 kcal/mol
silane: CP(C)C1CN1[SiH3].[H][H], barrier 40.0 ± 0.5 kcal/mol, ΔE -5.8 ± 0.5 kcal/mol
hydrogen sulfide: CP(C)C(S)CN, barrier 42.6 ± 0.6 kcal/mol, ΔE -31.8 ± 0.5 kcal/mol